Calculated start, saddle point and product (gas phase, no zero-point energy; ±2 kJ/mol)

C=NC(N)([SiH3])C(C)=S → C#N.C/C(S)=C(/N)[SiH3] (loss of hydrogen cyanide)

18
reactant, positions in Å
C 2.137 -1.082 -0.175
N 1.330 -0.102 -0.179
C -0.097 -0.353 0.094
N -0.546 -1.691 0.365
Si -0.521 0.608 1.695
C -0.828 0.252 -1.095
C -0.627 1.724 -1.302
S -1.757 -0.638 -2.082
H 3.184 -0.883 -0.371
H 1.839 -2.115 0.007
H -0.659 -2.249 -0.473
H 0.021 -2.165 1.051
H -1.986 0.720 1.802
H 0.093 1.947 1.721
H 0.020 -0.212 2.797
H -0.919 2.009 -2.307
H 0.408 1.999 -1.108
H -1.256 2.272 -0.595

18
transition state, 115 kJ/mol above the reactant
C 2.109 -0.833 -0.811
N 1.769 -0.203 0.161
C -0.641 -0.400 0.426
N -0.796 -1.710 0.743
Si -0.520 0.770 1.897
C -0.661 0.035 -0.897
C -0.624 1.496 -1.246
S -0.437 -1.102 -2.133
H 3.074 -1.197 -1.142
H 1.171 -1.159 -1.642
H -0.731 -2.373 -0.017
H -0.515 -2.023 1.653
H -1.874 1.243 2.255
H 0.348 1.920 1.628
H 0.008 -0.042 3.011
H -1.293 1.697 -2.080
H 0.383 1.791 -1.547
H -0.930 2.129 -0.412

18
product, -22 kJ/mol relative to the reactant
C 2.459 -1.376 0.353
N 3.047 -1.454 1.343
C -0.614 -0.278 0.362
N -0.798 -1.607 0.765
Si -0.815 0.980 1.736
C -0.417 0.071 -0.927
C -0.376 1.476 -1.445
S -0.315 -1.218 -2.144
H 1.897 -1.308 -0.555
H 0.424 -0.532 -3.025
H -0.515 -2.309 0.095
H -0.448 -1.816 1.687
H -2.158 1.591 1.705
H 0.197 2.047 1.642
H -0.643 0.244 3.003
H -1.237 1.683 -2.082
H 0.522 1.650 -2.039
H -0.375 2.199 -0.631

Bond lengths, start to saddle to product (Å; atoms in order): C1–H10 1.09, 1.29, 4.03; N2–C3 1.48, 2.43, 3.97; S8–H10 4.41, 1.68, 1.34